Computed reactions and their energies (gas phase, electronic energies; reactants and products apart; closed-shell steps only; machine-learned potential)

product, reaction energy (kcal/mol)

**FC([SiH3])P**
F[SiH2]CP	-60.6 ± 0.3
F.[SiH3]C=P	3.3 ± 0.3  (loss of hydrogen fluoride)
F.[SiH2]=CP	21.7 ± 0.3  (loss of hydrogen fluoride)


**C=NC(Cl)=C1CCC1**
ClC1=NCC12CCC2	2.4 ± 0.6  (ring closure (ring of 4))
C=[NH+][C-](Cl)C1=CCC1	28.3 ± 0.6  ([1,4] hydrogen shift)
C/N=C(\Cl)C1=CCC1	-3.7 ± 0.6  ([1,5] hydrogen shift)
C/N=C(\Cl)[C@]12C[C@H]1C2	13.4 ± 0.6


**C=C(O)C(C)=S.CCC/C=N/C**
CCC/C(C/C(O)=C(\C)S)=N/C	-17.5 ± 0.8  (addition)


**O=C1CCC=C(CO)C1**
OCC1=CCCC(O)=C1	7.3 ± 0.4  ([1,3] hydrogen shift)
OCC1=CCC=C(O)C1	7.8 ± 0.4  ([1,3] hydrogen shift)
OC[C@@]12C=CC[C@]1(O)C2	24.8 ± 0.4
OCC1=CCC[C@@H]2O[C@H]12	24.4 ± 0.4
CC/C=C(\C=C=O)CO	21.8 ± 0.4
C=O.O=C1CC=CCC1	21.0 ± 0.4  (loss of formaldehyde)


**N#C/N=C/S.NC1=C(F)CP1**
N#CN[C@@H](S)[C@]1(F)CP=C1N	-26.9 ± 0.8  (addition)
N#CN(C=S)[C@@]1(F)CP[C@@H]1N	-21.4 ± 0.8  (addition)
N[C@@]12PC[C@]1(F)N=C=N[C@H]2S	3.7 ± 0.8  ([4+2] cycloaddition)
N[C@@]12PC[C@]1(F)N=C=N[C@@H]2S	2.8 ± 0.8  ([4+2] cycloaddition)
N=C(/N=C/S)C1(N)PC=C1F	-12.5 ± 0.8  (addition)


**C=NC(O)/C(C)=N\P**
C/C(C=O)=N/P.C=N	15.2 ± 0.6
C/C=N/P.C=NC=O	13.1 ± 0.6


**NOC#CN=C=C1CC1**
NC(=C=O)N=C=C1CC1	-73.7 ± 0.6  ([1,3] shift of a group)


**CCC(C)(CBr)NC**
CCC(Br)(CC)NC	-7.1 ± 0.6
C=C(CC)CBr.CN	19.8 ± 0.6  (loss of methylamine)
C/C=C(\C)CBr.CN	18.0 ± 0.6  (loss of methylamine)
CBr.CC/C(C)=N/C	16.4 ± 0.6  (loss of bromomethane)
CBr.CC/C(C)=N\C	17.2 ± 0.6  (loss of bromomethane)
C=C(CC)NC.CBr	19.6 ± 0.6  (loss of bromomethane)
C/N=C(\C)CBr.CC	15.7 ± 0.6  (loss of ethane)